Lowest calculated barriers found (gas phase, no zero-point energy; reactants and products apart; closed-shell steps only)

From CN1CC[SiH2]1
* C=C.CN=[SiH2], barrier 60.0 ± 0.5 kcal/mol, ΔE 47.9 ± 0.3 kcal/mol
* C=NCC[SiH3], barrier 67.7 ± 0.3 kcal/mol, ΔE 15.1 ± 0.3 kcal/mol
* C[SiH2]N1CC1, barrier 111.1 ± 2.1 kcal/mol, ΔE 3.0 ± 0.3 kcal/mol
From C[C@H]1O[C@@]1(N)Cl
* CC1OC1=N.Cl, barrier 26.0 ± 0.4 kcal/mol, ΔE 18.0 ± 0.4 kcal/mol
* CC(O)C(=N)Cl, barrier 32.7 ± 0.4 kcal/mol, ΔE -17.2 ± 0.4 kcal/mol
* C=CC(N)(O)Cl, barrier 55.1 ± 0.4 kcal/mol, ΔE -11.2 ± 0.4 kcal/mol
From C=C/N=C(/F)Br.C=NSN
* C=CN1S(N)=NCC1(F)Br, barrier 25.1 ± 0.7 kcal/mol, ΔE -3.8 ± 0.7 kcal/mol
* C=NSNC(F)(Br)/N=C/C, barrier 46.4 ± 0.7 kcal/mol, ΔE -21.1 ± 0.7 kcal/mol
From FC12CP1O2
* C=PC(=O)F, barrier 21.2 ± 2.0 kcal/mol, ΔE -32.5 ± 0.4 kcal/mol
* C=C1OP1F, barrier 59.3 ± 2.1 kcal/mol, ΔE -40.0 ± 0.4 kcal/mol
From CC#CN1CCCS1
* CC=C=NCCC=S, barrier 53.3 ± 0.6 kcal/mol, ΔE -7.1 ± 0.6 kcal/mol
* C=CCSN=C=CC, barrier 62.6 ± 0.6 kcal/mol, ΔE -0.9 ± 0.6 kcal/mol
From C=CCC(CC)CO
* CC[C@H]1CO[C@@H](C)C1, barrier 53.4 ± 0.3 kcal/mol, ΔE -13.3 ± 0.3 kcal/mol
* C=CC.CC/C=C\O, barrier 59.6 ± 0.4 kcal/mol, ΔE 19.1 ± 0.3 kcal/mol
* CCC1CCCOC1, barrier 68.1 ± 0.3 kcal/mol, ΔE -13.6 ± 0.3 kcal/mol
* CCC(CO)C1CC1, barrier 77.0 ± 2.0 kcal/mol, ΔE 5.8 ± 0.3 kcal/mol
* C=CCCCC.C=O, barrier 94.4 ± 0.3 kcal/mol, ΔE 19.3 ± 0.3 kcal/mol
* C[C@H]1CCC[C@H]1CO, barrier 105.9 ± 0.3 kcal/mol, ΔE -15.5 ± 0.3 kcal/mol
From CCC(N)C(C)(C)OC
* C/C=C/C(C)(C)OC.N, barrier 79.5 ± 0.6 kcal/mol, ΔE 14.0 ± 0.6 kcal/mol
* CCC=N.COC(C)C, barrier 102.5 ± 0.6 kcal/mol, ΔE 18.8 ± 0.6 kcal/mol
* CC.COC(C)(C)C=N, barrier 104.2 ± 0.6 kcal/mol, ΔE 17.6 ± 0.6 kcal/mol
* C/C=C/N.COC(C)C, barrier 106.9 ± 0.7 kcal/mol, ΔE 21.0 ± 0.6 kcal/mol
* C.CC/C(N)=C(\C)OC, barrier 113.7 ± 0.6 kcal/mol, ΔE 15.5 ± 0.6 kcal/mol
From NC1=C(O)C(=S)NC1
* Nc1c[nH]c(S)c1O, barrier 78.3 ± 0.6 kcal/mol, ΔE 12.0 ± 0.6 kcal/mol
* [NH2+]=C1CN=C([S-])C1O, barrier 84.9 ± 0.6 kcal/mol, ΔE 42.0 ± 0.6 kcal/mol